Loss of ketene: 6 computed examples (gas phase, no zero-point energy; closed-shell steps only)

(barrier; kJ/mol)
C=COC1(O)C=C1 → C=C=O.OC1=CC1: 195 ± 1
C=C(SCC=O)C(N)C1=CN1 → C=C=O.CC(=S)C(N)C1=CN1: 253 ± 4
CC(=O)C1CC1=O → C=C=O.OC1=CC1: 278 ± 1
C#COCCC(C)C → C=C=O.C=CC(C)C: 137 ± 1
C=NC(N)C(=C)O → C/N=C\N.C=C=O: 219 ± 2
CC(=O)C1=C(F)OCCCC1 → C=C=O.FC1=CCCCCO1: 335 ± 3